Isomers by computed energy, kcal/mol (gas phase, electronic energies; best shapes found)

isomer,energy
C=C1C(C)=C(N=O)OC1C,0.0
C=CC(=C)/C(C)=C(\O)N=O,9.1 ± 2.1
C/C(C(=O)N=O)=C1\CC1C,23.4 ± 2.1
C[C@H]1C=C1[C@@]1(C)C(=O)N1O,55.4 ± 2.1

isomer,energy
BOC(CC)OC,0.0
[BH3-]O/C(CC)=[O+]\C,21.1 ± 0.5
[BH3-][OH+]/C(=C\C)OC,52.3 ± 0.5

isomer,energy
CC(=S)OC(C#N)C=O,0.0
C=C1O[C@H](C#N)[C@H](O)S1,1.2 ± 0.7
C=C(S)OC(C#N)C=O,17.9 ± 0.7
O=C1CN=C=CC(O)S1,21.1 ± 0.7

isomer,energy
C=CCC(O)CC(=O)NC,0.0
C/N=C1\C[C@H](O)C[C@@H](C)O1,8.9 ± 0.7
C/N=C(\C)OC(C)CC=O,11.8 ± 0.7
C=C(NC)OC(C)CC=O,22.6 ± 0.7